Lowest calculated barriers found (gas phase, no zero-point energy; products apart; from a machine-learned potential, ±0.6 kcal/mol)

NC1(OC#CCl)CO1

| product | barrier (kcal/mol) | reaction energy (kcal/mol) | kind |
|---|---|---|---|
| N=C1CO1.O=C=CCl | 24 | -12 |  |
| N=C(CO)OC#CCl | 31 | -19 |  |
| NC(=O)COC#CCl | 34 | -35 |  |
| COC(=N)OC#CCl | 59 | -18 |  |